Isomers by computed energy, eV (gas phase, electronic energies; best shapes found; machine-learned potential, ±0.02 eV)

C=C[C@@H](C)[C@@H](O)C=N  0.00
C[C@@H]1C[C@H]1NCC=O  0.43
C[C@@H]1C[C@H]1N/C=C\O  0.61
C[C@@H]1C[C@H]1/[NH+]=C\C[O-]  2.42
C[C-]1CC1[NH2+]/C=C\O  3.85